Ring opening: 6 computed examples (electronic energies, gas phase)

barrier in kcal/mol
CC1(C(=O)OC(=S)Br)OC[SiH2]1 → C/C(=[O+]/C[SiH2-])C(=O)OC(=S)Br: 52 ± 3
NCC1=C=NC(N)=C1 → N#C/C(=C\[C]N)CN: 11 ± 2
ClC12CN1NS2 → ClC1=[S+]N[N-]C1: 11 ± 1
NC1=C[C@@H]1[C@@H]1CC1=O → N[C]/C=C\C1CC1=O: 48 ± 2
C[C@@H]1CNC2=C1C[C@H]2OCO → C=C1/C(=C/OCO)NCC1C: 29 ± 1
NC1OC=C1O → N/C=C(\O)C=O: 11 ± 1